Substituent effects on [R]CN=C=O with hydrogen sulfide (addition), computed (gas phase, electronic energies; relative to separate molecules; lowest routes found; machine-learned potential, ±2 kJ/mol)

R = cyclopropyl: O=C=NCC1CC1.S → O/C(S)=N/CC1CC1

| R | barrier (kJ/mol) | reaction energy (kJ/mol) |
|---|---|---|
| 4-methylphenyl | 161 | -8 |
| mercapto | 164 | -12 |
| oxiranyl | 166 | -6 |
| methoxymethyl | 173 | -6 |
| trifluoromethyl | 163 | -16 |
| trimethylsilyl | 152 | -11 |
| cyclopropyl | 161 | -6 |
| acetamido | 168 | -17 |
| isopropyl | 159 | -7 |
| fluoro | 169 | -10 |
| acetoxy | 171 | -4 |